Calculated reaction path (electronic energies, gas phase; from a machine-learned potential, ±2 kJ/mol)

CC(C)(C)CC(O)S → CC(C)(C)CC=S.O (loss of water)

22
reactant, positions in Å
C 0.99 -1.36 -1.38
C 0.42 -0.63 -0.17
C 1.56 -0.28 0.78
C -0.56 -1.56 0.53
C -0.26 0.65 -0.69
C -0.80 1.63 0.34
O -1.88 1.14 1.09
S -1.24 3.15 -0.57
H 0.20 -1.61 -2.09
H 1.48 -2.28 -1.07
H 1.73 -0.74 -1.90
H 2.27 0.41 0.32
H 2.11 -1.18 1.06
H 1.20 0.17 1.70
H -0.06 -2.49 0.80
H -0.96 -1.12 1.44
H -1.40 -1.81 -0.12
H -1.08 0.37 -1.36
H 0.47 1.19 -1.31
H -0.03 1.89 1.07
H -2.62 1.02 0.49
H -1.64 3.83 0.51

22
transition state, 172 kJ/mol above the reactant
C 0.85 -1.38 -1.39
C 0.42 -0.56 -0.18
C 1.63 -0.35 0.74
C -0.66 -1.33 0.58
C -0.10 0.79 -0.71
C -0.54 1.84 0.28
O -1.89 1.42 0.97
S -1.11 3.39 -0.38
H 0.02 -1.55 -2.07
H 1.24 -2.35 -1.08
H 1.64 -0.87 -1.95
H 2.41 0.22 0.23
H 2.05 -1.32 1.03
H 1.36 0.18 1.65
H -0.30 -2.33 0.84
H -0.94 -0.84 1.51
H -1.55 -1.47 -0.04
H -0.92 0.63 -1.42
H 0.70 1.26 -1.29
H 0.13 1.93 1.14
H -2.28 0.70 0.45
H -2.24 2.41 0.55

22
product, 26 kJ/mol relative to the reactant
C 1.67 -1.14 -1.45
C 0.75 -0.52 -0.41
C 1.59 0.07 0.72
C -0.18 -1.59 0.15
C -0.05 0.60 -1.11
C -1.01 1.31 -0.22
O -3.28 1.44 2.01
S -0.96 2.88 0.15
H 1.10 -1.58 -2.27
H 2.27 -1.94 -1.00
H 2.35 -0.40 -1.87
H 2.26 0.85 0.35
H 2.20 -0.71 1.18
H 0.97 0.52 1.50
H 0.40 -2.41 0.56
H -0.82 -1.20 0.95
H -0.83 -1.99 -0.64
H -0.62 0.15 -1.92
H 0.64 1.33 -1.55
H -1.80 0.70 0.22
H -4.01 1.85 2.48
H -2.77 2.18 1.65

Changing bonds at start, saddle and product (Å; atoms numbered as listed): C6–O7 1.41, 1.58, 3.18; S8–H22 1.34, 1.77, 2.46; O7–H22 2.76, 1.13, 0.97